Computed reactions and barriers (gas phase, electronic energies; relative to separate molecules; machine-learned potential, ±1 kcal/mol)

C1=C[CH:4]=C[CH2:3]1.FC(F)(F)O[C:2]1=[CH:1]CC1>>FC(F)(F)O[C@H:2]1CC[C@@H:1]1[CH:4]1C=C[CH:3]=C1
broken C3-H5; formed C1-C4, C2-H5
ΔE = -29.1 kcal/mol, activation energy 32.6 kcal/mol

C1=C[CH:3]=[CH:4]C1.FC(F)(F)O[C:1]1=C[CH2:2]C1>>FC(F)(F)O[C@:1]1([C@H:3]2C=CC[CH2:4]2)C=[CH:2]C1
broken C2-H5; formed C1-C3, H5-C4
ΔE = -20.0 kcal/mol, activation energy 39.2 kcal/mol